Ring closure (ring of 6), calculated reaction energy (electronic energies, gas phase; closed-shell steps only)

reaction energy in kcal/mol
C=NC(=C=S)N/N=N/C → CN1CN=C(C#[S+])N[N-]1: 18.1 ± 2.1
C=C(O)/N=C1/CCCC1=S → OC1=NC2=C(CCC2)SC1: -33.5 ± 0.7
C/C(C=N)=C/C=C/N → CC1=CNC(N)C=C1: -9.8 ± 0.6
S=COC1=C(C=S)C=C(Br)C1 → [S-]C1OC2=C(C=[S+]1)C=C(Br)C2: 8.9 ± 0.9
C#C/C=C(\C#CO)NO → ONC1=C=C(O)C=C=C1: 7.7 ± 2.3
C=C(C)/C([SiH3])=C\C(C)=C\N → CC1=CC([SiH3])=C(C)CC1N: -18.1 ± 0.7
C=C/C(F)=C1\C(=C)C1N → NC1C2=C1C(F)=CCC2: -4.8 ± 0.7
N=CC(=N)C#CC=C=S → N=CC1=C=C=CC(=S)N1: 6.8 ± 0.6